Computed reactions and their energies (electronic energies, gas phase; reactants and products apart; closed-shell steps only; from a machine-learned potential)

CC#C[C:1](C#CCNC)([NH2:2])[OH:3]>>CC#C[C:1](C#CCNC)=[O:3].[NH3:2]
broken C1–N2, O3–H4; formed N2–H4
reaction energy 16 ± 3 kJ/mol

CC#C[C:1](C#CCNC)([NH2:2])[OH:3]>>CC#C[C:1](C#CCNC)=[NH:2].[OH2:3]
broken C1–O3, N2–H4; formed O3–H4
reaction energy 28 ± 3 kJ/mol

CC#CC(O)(C#C[CH2:2]NC)[NH2:1]>>CC#CC(O)(C#C[CH-:2]NC)[NH3+:1]
broken C2–H3; formed N1–H3
reaction energy 202 ± 3 kJ/mol

CC#[C:1][C:2](O)(C#CCNC)[NH2:3]>>CC#[CH:1].CNCC#C[C:2](O)=[NH:3]
broken C1–C2, N3–H4; formed C1–H4
reaction energy 29 ± 3 kJ/mol

CNCC#CC(O)([C:2]#[C:1]C)[NH2:3]>>CNCC#CC1(O)/[C:2](=[CH:1]\C)[NH:3]1
broken N3–H4; formed C1–H4, C2–N3
reaction energy 26 ± 3 kJ/mol

CC#CC(O)([NH2:1])[C:2]#[C:3]CNC>>CC#CC1(O)[NH:1]/[C:2]1=[CH:3]/CNC
broken N1–H4; formed N1–C2, C3–H4
reaction energy 23 ± 3 kJ/mol

C[S:1][C:2](C)([SH:3])[C:4](Br)=[S:5]>>C[S:1][C:4](Br)([C:2](C)=[S:3])[SH:5]
broken S1–C2, S3–H6; formed S1–C4, S5–H6
reaction energy 3 ± 2 kJ/mol

C[C:3](S)(C(Br)=[S:4])[S:2][CH3:1]>>C/[C:3](S)=C(/Br)[SH:4].[CH2:1]=[S:2]
broken C1–H5, S2–C3; formed S4–H5
reaction energy 111 ± 3 kJ/mol

CSC(C)([SH:1])[C:2](Br)=[S:3]>>CS[C@@]1(C)[S:1][C@:2]1(Br)[SH:3]
broken S1–H4; formed S1–C2, S3–H4
reaction energy 18 ± 2 kJ/mol

CSC(C)([SH:1])[C:2](=S)[Br:3]>>CSC1(C)[S:1][C:2]1=S.[BrH:3]
broken S1–H4, C2–Br3; formed S1–C2, Br3–H4
reaction energy 55 ± 3 kJ/mol

C[S:1][C:2](C)(C(=S)Br)[SH:3]>>C[C:2](C(=S)Br)=[S:3].C[SH:1]
broken S1–C2, S3–H4; formed S1–H4
reaction energy 78 ± 2 kJ/mol

CSC(C)([SH:1])[C:2](Br)=[S:3]>>CS[C@@]1(C)[S:1][S:3][C@@H:2]1Br
broken S1–H4; formed S1–S3, C2–H4
reaction energy -24 ± 2 kJ/mol

COC[N:1](C)[C:2](C)(C)[NH2:3]>>COC[NH:1]C.C[C:2](C)=[NH:3]
broken N1–C2, N3–H4; formed N1–H4
reaction energy 47 ± 3 kJ/mol

COC[N:1](C)[C:2](C)(N)[CH3:3]>>COC[NH:1]C.C[C:2](N)=[CH2:3]
broken N1–C2, C3–H4; formed N1–H4
reaction energy 63 ± 3 kJ/mol

C/[C:2](CN)=[CH:3]/Br.CCONC[PH2:1]>>CCONC[PH:1][C:2](C)(CN)[CH2:3]Br
broken P1–H4; formed P1–C2, H4–C3
reaction energy -107 ± 4 kJ/mol

C/C([C:3](C)(C)[O:2]C=[CH2:1])=[CH:4]/C>>CC(=[C:3](C)C)[CH:4](C)[CH2:1]C=[O:2]
broken O2–C3; formed C1–C4
reaction energy -65 ± 2 kJ/mol

CC(C)(O[CH:2]=[CH2:1])/[C:3](C)=[CH:4]\C>>CC1(C)O[C@H:2]2[CH2:1][C@:3]1(C)[C@H:4]2C
formed C1–C3, C2–C4
reaction energy -25 ± 2 kJ/mol

C=C[O:1][C:2](C)(/C(C)=C\C)[CH3:3]>>C/C=C(/C)[C:2](C)=[CH2:3].C=C[OH:1]
broken O1–C2, C3–H4; formed O1–H4
reaction energy 57 ± 2 kJ/mol

CC=C=C=C[OH:3].C[Si@@:1]12SS[C@@H]1[CH2:2]2>>CC=C=C=C[O:3][Si@:1]1(C)SS[C@@H]1[CH3:2]
broken Si1–C2, O3–H4; formed Si1–O3, C2–H4
reaction energy -295 ± 4 kJ/mol

CC(=[C:3]=O)[N:4]1C(=O)O[O:5]1.NOC1C([NH2:2])=[CH:1]1>>C/C([C:3](=O)[C@H:1]1C(=[NH:2])[C@H]1ON)=[N:4]\C(=O)O[OH:5]
broken N2–H6, N4–O5; formed C1–C3, H6–O5
reaction energy -305 ± 4 kJ/mol

C[C:3](N1OOC1=O)=[C:4]=O.NOC1C([NH2:2])=[CH:1]1>>C[C@:3]1(N2OOC2=O)[C@H:1]2[C-]([C@H]2ON)[NH2+:2][C:4]1=O
formed C1–C3, N2–C4
reaction energy -17 ± 4 kJ/mol

[CH2:1]1[NH:2][CH2:3][O:4]1>>[CH2:1]=[NH:2].[CH2:3]=[O:4]
broken C1–O4, N2–C3
reaction energy 10 ± 1 kJ/mol